Loss of hydrogen: 12 computed examples (gas phase, no zero-point energy; products apart, ions in contact; closed-shell steps only; machine-learned potential)

barrier, reaction energy in kJ/mol
CC(C)(Cl)C(F)CO → CC(C)(Cl)C(F)C=O.[H][H]: 403 ± 2, 117 ± 2
C=[N+](CN)CCCl → C=[N+]([C]N)CCCl.[H][H]: 376 ± 2, 273 ± 2
CC[C@H]1[C@H](O)N(SC)C1(C)C → C/C=C/C(C)(C)N([C]O)SC.[H][H]: 386 ± 3, 240 ± 3
NC/C(O)=C(\F)Cl → N=C/C(O)=C(\F)Cl.[H][H]: 442 ± 2, 127 ± 2
NCC(N)(Cl)CN → N=CC(N)(Cl)CN.[H][H]: 463 ± 2, 143 ± 2
NC(F)S → NC(F)=S.[H][H]: 334 ± 1, 73 ± 1
CCS[SiH](C)C → C[Si]1(C)CCS1.[H][H]: 330 ± 2, 91 ± 2
NOCNCON → NO/C=N/CON.[H][H]: 443 ± 2, 107 ± 2
CC(C)=C(C)PN → C=C(C)/C(C)=P/N.[H][H]: 210 ± 2, 122 ± 2
NC1CSCCO1 → N=C1CSCCO1.[H][H]: 413 ± 2, 117 ± 2
CC[N+](C)(C)C[SiH3] → C[N+]1(C)CC[SiH2]C1.[H][H]: 322 ± 2, 38 ± 2
CCC#CP → CC=C=C=P.[H][H]: 292 ± 2, 161 ± 1